Computed reactions, easiest found (gas phase, no zero-point energy; products apart; from a machine-learned potential)

reaction, reaction energy, barrier (kJ/mol)
CNC1(OF)C=CC=N1 -> CNC1=NC=CC1OF | -30 ± 3 | 116 ± 3
CNC1(OF)C=CC=N1 -> CNOC1(F)C=CC=N1 | -178 ± 3 | 130 ± 3
CNC1(OF)C=CC=N1 -> CN[C@]12ON1C=C[C@H]2F | -131 ± 3 | 168 ± 9
CNC1(OF)C=CC=N1 -> CNC1C=CN=C1OF | +19 ± 3 | 177 ± 3
CNC1(OF)C=CC=N1 -> C=N.FOC1=NCC=C1 | +66 ± 3 | 218 ± 3